Isomers by computed energy, kcal/mol (electronic energies, gas phase; best shapes found; machine-learned potential, ±0.6 kcal/mol)

C[C@@H]1C[C@H](F)C2=C1CC[C@H]2C < C=C(F)[C@H]1/C(=C/C)CC[C@H]1C < C=C(F)[C@]12[C@@H](C)[C@H]1CC[C@H]2C
0.0, 15.8, 22.9

F[C@]12CCC[C@H]1S2 < FC1(S)C=CCC1 < C=CCCC(F)=S
0.0, 2.6, 14.1

CC[C@H]1OCBC[C@]1(O)C=N < CCCOCBCC(=O)C=N < C/C=C\C1(C=N)C[BH-](CO)[OH+]1
0.0, 10.6, 12.2

C/C=C(/C)CC[SiH](C)Cl < C[C@H](Cl)[C@@]1(C)CC[Si@@H]1C < C/[SiH]=C\C[C@H](C)[C@H](C)Cl < C=[SiH]CC[C@H](C)[C@H](C)Cl
0.0, 32.6, 58.4, 61.0

CCC1(C)CCNC(=O)C1 < C=CC(C)(CC)CC(N)=O < C=CC(C)(CC)CC(=N)O
0.0, 15.3, 27.1

C=C1BOC(SC=S)C1 < CC1=C/C(=[S+]/C=S)O[BH2-]1 < C=C1[BH2-]O/C(=[S+]\C=S)C1
0.0, 16.0, 34.5

CC(=N)C(=N)NC(=O)OCl < CC(=N)/C(N)=N\C(=O)OCl < CC(=N)C(=N)/N=C(/O)OCl
0.0, 9.5, 29.1

B/C=C/P(C)C < BC(=C)P(C)C < B/C=C\P(C)C < CP(C)C1BC1
0.0, 1.5, 3.5, 11.7

C=C=C1CCCC1CCC < C=CC/C(C=C)=C/CCC < C=CC(=C)C(C=C)CCC
0.0, 4.7, 5.7

CB1CC=CC2(CO2)C1 < C=C(CBC)OC1C=C1 < CBCC1(C2C=C2)CO1
0.0, 55.1, 63.3